Calculated start, saddle point and product (electronic energies, gas phase; from a machine-learned potential, ±0.03 eV)

COC(=C=O)C(N)C#N → COC#CO.N#CC=N

15
reactant, positions in Å
C -0.265 -1.001 -2.097
O 0.703 -0.918 -1.050
C 0.165 -0.516 0.150
C -0.143 -1.430 1.058
O -0.419 -2.239 1.849
C 0.034 0.954 0.472
N -0.576 1.246 1.757
C 1.363 1.593 0.415
N 2.412 2.077 0.370
H 0.283 -1.250 -3.000
H -0.778 -0.048 -2.234
H -0.996 -1.780 -1.880
H -0.571 1.433 -0.302
H -0.023 0.875 2.519
H -1.503 0.846 1.807

15
transition state, 2.40 eV above the reactant
C 0.039 -1.132 -2.348
O 0.917 -0.976 -1.221
C 0.287 -0.933 -0.071
C -0.456 -1.279 0.859
O -1.129 -1.182 1.919
C -0.192 1.282 0.808
N -0.673 1.165 2.022
C 1.155 1.721 0.558
N 2.228 2.117 0.375
H 0.669 -1.091 -3.230
H -0.694 -0.328 -2.368
H -0.467 -2.094 -2.282
H -0.879 1.318 -0.024
H 0.058 1.249 2.723
H -1.175 0.002 2.117

15
product, 1.84 eV relative to the reactant
C -0.730 -1.661 -2.739
O 0.257 -1.805 -1.710
C -0.220 -1.566 -0.508
C -0.630 -1.342 0.599
O -1.096 -1.182 1.819
C 0.810 1.641 1.243
N 0.128 1.299 2.263
C 1.599 2.852 1.184
N 2.220 3.829 1.149
H -0.234 -1.913 -3.671
H -1.092 -0.634 -2.769
H -1.560 -2.340 -2.556
H 0.807 1.005 0.366
H 0.211 1.970 3.024
H -0.782 -0.312 2.139

Changing bonds at start, saddle and product (Å; atoms numbered as listed): C3–C6 1.51, 2.43, 3.80; N7–H15 1.01, 1.27, 1.86; O5–H15 3.27, 1.20, 0.98